Easiest reactions found, calculated (gas phase, no zero-point energy; products apart; closed-shell steps only; machine-learned potential)

Start: CSCN=C=S

| product | barrier (kJ/mol) | reaction energy (kJ/mol) | kind |
|---|---|---|---|
| CSCSC#N | 204 ± 2 | 18 ± 2 | [1,3] shift of a group |
| C=NC(=S)SC | 219 ± 2 | 54 ± 2 | [1,3] shift of a group |
| C=NC=S.C=S | 255 ± 2 | 197 ± 2 |  |
| CS/C=N/C=S | 301 ± 2 | 54 ± 2 | [1,3] hydrogen shift |
| SC1=NCSC1 | 308 ± 2 | -13 ± 2 |  |

Start: CCCN=C=S

| product | barrier (kJ/mol) | reaction energy (kJ/mol) | kind |
|---|---|---|---|
| C=CC.N#CS | 206 ± 2 | 126 ± 2 | loss of propene |
| C=CC.N=C=S | 293 ± 2 | 90 ± 2 | loss of propene |
| C=C.C=NC=S | 307 ± 2 | 207 ± 2 | loss of ethylene |
| SC1=NCCC1 | 318 ± 2 | 6 ± 2 |  |
| CC/C=N/C=S | 326 ± 2 | 71 ± 2 | [1,3] hydrogen shift |
| CCC1N=C1S | 366 ± 2 | 156 ± 2 |  |

Start: CCN=C=S

| product | barrier (kJ/mol) | reaction energy (kJ/mol) | kind |
|---|---|---|---|
| C=C.N#CS | 207 ± 2 | 134 ± 2 | loss of ethylene |
| CCSC#N | 289 ± 8 | 15 ± 1 | [1,3] shift of a group |
| CCC1=NS1 | 294 ± 9 | 143 ± 1 |  |
| C=C.N=C=S | 302 ± 2 | 99 ± 1 | loss of ethylene |
| C/C=N/C=S | 328 ± 1 | 84 ± 2 | [1,3] hydrogen shift |
| CC1N=C1S | 365 ± 1 | 154 ± 1 |  |
| SC1=NCC1 | 392 ± 2 | 107 ± 1 |  |

Start: CC(=O)OCN=C=S

| product | barrier (kJ/mol) | reaction energy (kJ/mol) | kind |
|---|---|---|---|
| C=NC(=S)OC(C)=O | 167 ± 2 | 76 ± 2 | [3,3] sigmatropic shift |
| C=O.CC(=O)SC#N | 199 ± 2 | 134 ± 2 | loss of formaldehyde |
| C=C=O.OCN=C=S | 292 ± 2 | 161 ± 2 | loss of ketene |
| CC(=O)OCC1=NS1 | 309 ± 9 | 159 ± 2 |  |
| C=C(O)OCN=C=S | 320 ± 2 | 114 ± 2 | [1,3] hydrogen shift |
| C=C1OCNC(=S)O1 | 342 ± 3 | 102 ± 2 |  |

Start: CC(=O)CN=C=S

| product | barrier (kJ/mol) | reaction energy (kJ/mol) | kind |
|---|---|---|---|
| CC1C=NC(=S)O1 | 207 ± 2 | 25 ± 2 |  |
| Cc1c[nH]c(=S)o1 | 266 ± 2 | -25 ± 2 |  |
| C/C(O)=C\N=C=S | 267 ± 2 | 27 ± 2 | [1,3] hydrogen shift |
| C=C(O)CN=C=S | 293 ± 2 | 45 ± 2 | [1,3] hydrogen shift |
| C/C([O-])=C/N=C=[SH+] | 301 ± 2 | 165 ± 2 | [1,4] hydrogen shift |
| O=C1CN=C(S)C1 | 325 ± 2 | 1 ± 2 |  |
| C=C1CN=C(S)O1 | 336 ± 2 | 53 ± 2 |  |
| C=C=O.C=NC=S | 356 ± 2 | 200 ± 2 | loss of ketene |

Start: CS(=O)(=O)CN=C=S

| product | barrier (kJ/mol) | reaction energy (kJ/mol) | kind |
|---|---|---|---|
| CS(=O)(O)=CN=C=S | 253 ± 2 | 180 ± 2 | [1,3] hydrogen shift |
| C=S(=O)(O)CN=C=S | 267 ± 2 | 187 ± 2 | [1,3] hydrogen shift |
| CS(=O)([O-])=C[N+]#CS | 316 ± 2 | 182 ± 2 | [1,4] hydrogen shift |
| C=S1(=O)CN=C(S)O1 | 333 ± 2 | 196 ± 2 |  |
| C=S1(=O)CNC(=S)O1 | 337 ± 3 | 179 ± 2 |  |